Loss of isocyanic acid, calculated barrier and reaction energy (electronic energies, gas phase; products apart; closed-shell steps only; from a machine-learned potential, ±0.6 kcal/mol)

(barrier, reaction energy; kcal/mol)
- C=C(OCC)N(P)C(N)=O → CCO/C(C)=N\P.N=C=O: 37.0, 11.1
- C/N=C/C(C=S)OC#N → C/N=C/C=C=S.N=C=O: 40.3, -16.7
- C/N=C/C(C=S)OC#N → CN=C=CC=S.N=C=O: 41.2, -14.9
- C=C(OCC)N(P)C(N)=O → C=C(NP)OCC.N=C=O: 54.2, 23.2
- CC(C)C(C)N=C=O → C=CC(C)C.N=C=O: 67.3, 20.6
- CC(C)C(C)N=C=O → CC=C(C)C.N=C=O: 67.3, 17.5
- C[SiH](C)C(C)(S)C(=N)O → CC(S)[SiH](C)C.N=C=O: 81.7, 5.7
- C[C@@H](C=O)[C@@](C)(S)C(N)=O → C[C@@H](S)[C@@H](C)C=O.N=C=O: 86.9, 16.8
- CNCN(C)N(C)C(N)=O → CNCN(C)NC.N=C=O: 87.1, 25.2
- CNC(C)(C)CC(N)=O → CNC(C)(C)C.N=C=O: 90.8, 18.7